[R]C(C)=N with phosphaethene (addition): computed barriers for 6 substituents R (electronic energies, gas phase; relative to separate molecules; lowest routes found; ±0.03 eV)

R = dimethylphosphino: C=P.CC(=N)P(C)C → C=PNC(C)P(C)C

| R | barrier relative to R = H (eV) | reaction energy (eV) |
|---|---|---|
| 4-methylphenyl | -0.12 | -1.14 |
| H | 0.00 | -1.35 |
| dimethylphosphino | 0.10 | -1.26 |
| tert-butyl | 0.22 | -1.25 |
| methoxymethyl | 0.26 | -1.24 |
| trifluoromethoxy | 0.40 | -1.17 |
(R = H: 1.29 eV)